Easiest reactions found, calculated (gas phase, no zero-point energy; reactants and products apart; closed-shell steps only)

product, barrier, reaction energy (eV)

CN1[C@H]2NN[C@H]21.S=C/C=C1\NO1
CN1[C@H]2NN([C@@]3(CC=S)NO3)[C@H]21	1.48 ± 0.04	-1.27 ± 0.04

* * *

O=C1NC1O
N=C(O)C=O	0.44 ± 0.02	-1.30 ± 0.02
NC(=O)C=O	0.70 ± 0.02	-1.77 ± 0.02
N=CO.[C-]#[O+]	1.30 ± 0.02	-1.22 ± 0.02

* * *

CCCN(C)C(C)NC
C=CC.CNC(C)NC	3.12 ± 0.03	0.74 ± 0.03
C.CCCN(C)/C=N/C	3.41 ± 0.03	0.08 ± 0.03